Loss of isocyanic acid: 7 computed examples (gas phase, electronic energies; products apart; closed-shell steps only; machine-learned potential, ±0.6 kcal/mol)

(barrier, reaction energy; kcal/mol)
NC(=O)C/C=N/O | C/C=N/O.N=C=O | 84.5 | 14.1
CC(=O)OC/C(=N/O)C(N)=O | CC(=O)OC/C=N/O.N=C=O | 82.5 | 16.0
NC(=O)C/C=N/O | C=CNO.N=C=O | 49.3 | 28.6
CC(=O)/C(CC(N)=O)=N/O | CC(=O)/C(C)=N/O.N=C=O | 84.6 | 15.5
CC(O)(Cl)C(N)=O | CC(O)Cl.N=C=O | 91.3 | 18.4
CC1(C)PC1C(N)=O | CC1(C)CP1.N=C=O | 80.9 | 17.4
NC(=O)C/C(CCO)=N/O | C=C(CCO)NO.N=C=O | 52.3 | 31.6